Calculated reaction energies (gas phase, no zero-point energy; products apart; closed-shell steps only)

Start: CC(C=O)C=O
- C/C=C/O.[C-]#[O+]: reaction energy +6.5 ± 0.2 kcal/mol
- C/C=C\OC=O: reaction energy -2.8 ± 0.2 kcal/mol
- C/C(C=O)=C/O: reaction energy -5.5 ± 0.3 kcal/mol
- C/C(C=O)=C\O: reaction energy -1.8 ± 0.2 kcal/mol
- C=O.CC=C=O: reaction energy +28.9 ± 0.2 kcal/mol
- O[C@@H]1O[C@@H]2C[C@H]12: reaction energy +33.6 ± 0.2 kcal/mol


Start: O=CCC[N+](=O)[O-]
- C=CC=O.O=NO: reaction energy +16.9 ± 0.5 kcal/mol
- [O-][N+]1=CCC(O)O1: reaction energy +7.0 ± 0.5 kcal/mol
- O=C1CCN(O)O1: reaction energy -12.3 ± 0.5 kcal/mol
- C=C.O=CON=O: reaction energy +18.2 ± 0.5 kcal/mol
- O=CC/C=[N+](\[O-])O: reaction energy +13.1 ± 0.5 kcal/mol
- O=CCCON=O: reaction energy +3.0 ± 0.5 kcal/mol
- O=[N+]([O-])C/C=C/O: reaction energy +8.1 ± 0.5 kcal/mol


Start: CCC(C=O)CCN
- CC[C@@H]1CCN[C@H]1O: reaction energy -5.8 ± 0.6 kcal/mol
- C=CC(C=O)CC.N: reaction energy +15.0 ± 0.6 kcal/mol
- C=O.CC/C=C/CN: reaction energy +30.8 ± 0.6 kcal/mol
- CCCCCNC=O: reaction energy -14.9 ± 0.6 kcal/mol


Start: CN(C)CC(C=O)OC(F)(F)F
- C=C(C=O)OC(F)(F)F.CNC: reaction energy +19.1 ± 0.8 kcal/mol
- CN(C)/C=C\C=O.OC(F)(F)F: reaction energy +3.7 ± 0.8 kcal/mol
- CN(C)CCC(=O)OC(F)(F)F: reaction energy -18.8 ± 0.8 kcal/mol
- CN(C)CC=C=O.OC(F)(F)F: reaction energy +10.6 ± 0.8 kcal/mol
- C.C/N=C/C(C=O)OC(F)(F)F: reaction energy +9.4 ± 0.8 kcal/mol
- CN(CC=O)CCOC(F)(F)F: reaction energy -0.5 ± 0.8 kcal/mol


Start: O=CC(Br)CC(=O)O
- O=C1C[C@@H](Br)[C@H](O)O1: reaction energy -3.2 ± 0.6 kcal/mol
- O=C1C[C@@H](Br)[C@@H](O)O1: reaction energy -1.2 ± 0.6 kcal/mol
- OC1=C[C@@H](Br)[C@H](O)O1: reaction energy +18.2 ± 0.6 kcal/mol
- OC1=C[C@@H](Br)[C@@H](O)O1: reaction energy +16.6 ± 0.6 kcal/mol
- O=C1O[C@@H](O)C[C@H]1Br: reaction energy -0.4 ± 0.6 kcal/mol
- O=C(O)C/C(Br)=C\O: reaction energy +9.9 ± 0.6 kcal/mol
- CC(Br)C=O.O=C=O: reaction energy -5.6 ± 0.6 kcal/mol


Start: CSC(C=O)Cc1ccncc1
- C=S.O/C=C/Cc1ccncc1: reaction energy +35.6 ± 0.8 kcal/mol
- C=C1C=CN=CC1O/C=C\SC: reaction energy +49.9 ± 0.8 kcal/mol
- C=O.CS/C=C\c1ccncc1: reaction energy +28.6 ± 0.8 kcal/mol
- O=C[C@@H]1CC2=C[C@@H](CS1)N=CC2: reaction energy +37.2 ± 0.8 kcal/mol


Start: O=CCCS
- C=CO.C=S: reaction energy +36.0 ± 0.3 kcal/mol
- OC1CCS1: reaction energy +6.0 ± 0.3 kcal/mol
- [O-]/C=C\C[SH2+]: reaction energy +54.3 ± 0.3 kcal/mol
- O/C=C/CS: reaction energy +8.6 ± 0.3 kcal/mol
- O=C1CCS1.[H][H]: reaction energy +18.0 ± 0.3 kcal/mol


Start: O=CC(Cc1ccccc1)Oc1ccccc1
- C(=C/c1ccccc1)/Oc1ccccc1.C=O: reaction energy +27.0 ± 0.7 kcal/mol


Start: CC(C)(C)C(C=O)Cc1ccc(Cl)cc1
- CC(C)(C)/C(=C/O)Cc1ccc(Cl)cc1: reaction energy +7.2 ± 1.1 kcal/mol
- C.CC(C)=C(C=O)Cc1ccc(Cl)cc1: reaction energy +15.2 ± 1.1 kcal/mol


Start: CS(=O)(=O)C(C=O)CS
- CS(=O)(=O)[C@@H]1CS[C@@H]1O: reaction energy +0.8 ± 0.6 kcal/mol
- CS1(=O)(O)SCC1C=O: reaction energy +44.6 ± 0.6 kcal/mol
- C=S.CS(=O)(O)=CC=O: reaction energy +59.8 ± 0.7 kcal/mol
- C=S1(=O)OC(O)C1CS: reaction energy +51.1 ± 0.6 kcal/mol
- C=S(=O)(O)C(C=O)CS: reaction energy +47.1 ± 0.6 kcal/mol
- CS(=O)(=O)/C(=C\O)CS: reaction energy -0.8 ± 0.6 kcal/mol
- CS(=O)C(C=O)CSO: reaction energy +20.0 ± 0.6 kcal/mol


Start: CC(=O)NC(C)C=O
- CC(=O)N/C(C)=C\O: reaction energy +3.5 ± 0.6 kcal/mol
- CC1=N[C@@H](C)[C@@H](O)O1: reaction energy +5.3 ± 0.6 kcal/mol
- C/C(O)=N/C(C)C=O: reaction energy +14.0 ± 0.6 kcal/mol
- C=C1N[C@@H](C)[C@@H](O)O1: reaction energy +20.4 ± 0.6 kcal/mol
- C[C@@H]1N[C@@H](C)C(=O)O1: reaction energy -1.7 ± 0.6 kcal/mol
- CC(=O)N/C(C)=C/O: reaction energy +9.7 ± 0.6 kcal/mol
- C.CC(C=O)N=C=O: reaction energy +17.3 ± 0.6 kcal/mol


Start: CCC(C=O)CCCl
- C=C.O/C=C/CCCl: reaction energy +33.2 ± 0.6 kcal/mol
- C=CC(C=O)CC.Cl: reaction energy +17.9 ± 0.6 kcal/mol
- C=CCl.CC/C=C\O: reaction energy +32.9 ± 0.6 kcal/mol
- CC/C(=C/O)CCCl: reaction energy +5.3 ± 0.6 kcal/mol
- CCCC(=O)CCCl: reaction energy -7.3 ± 0.6 kcal/mol
- CCC=C=O.CCCl: reaction energy +21.2 ± 0.6 kcal/mol